Calculated relative energies of isomers, kJ/mol (gas phase, electronic energies; best shapes found; from a machine-learned potential, ±3 kJ/mol)

C=C[SiH](COC)C(=O)Cl < C=C/[Si](COC)=C(/O)Cl < C=C/[Si](C[OH+]C)=C(/[O-])Cl
0, 156, 246